N=CS with 6 partners: lowest computed barriers found (gas phase, electronic energies; relative to separate molecules)

| partner | products | barrier (kcal/mol) | reaction energy (kcal/mol) |
|---|---|---|---|
| formonitrile oxide | O/N=C\NC=S | 10.2 ± 0.4 | -40.6 ± 0.4 |
| pyridine | S=CNC1C=CC=CN1 | 10.6 ± 0.6 | -6.0 ± 0.6 |
| hydrogen chloride | NC(S)Cl | 10.8 ± 0.3 | -12.4 ± 0.3 |
| cyclopentadiene | S=CNC1C=CCC1 | 23.1 ± 0.6 | -27.8 ± 0.6 |
| methanethiol | CSC(N)S | 29.1 ± 0.3 | -16.6 ± 0.3 |
| methanol | COC(N)S | 42.3 ± 0.3 | -13.3 ± 0.4 |